Computed reactions and their energies (gas phase, electronic energies; products apart; closed-shell steps only; ±0.6 kcal/mol)

reaction, reaction energy (kcal/mol)
C#CC1=NC(F)C1>>C#CC(=C)/N=C/F  -8.7
C#CC1=NC(F)C1>>C#CC1=CC=N1.F  48.7
CO[C@@H](Cl)[C@H](F)C(=O)Cl>>CO/C=C(/F)C(=O)Cl.Cl  20.0
CO[C@@H](Cl)[C@H](F)C(=O)Cl>>COC(Cl)C(F)=C=O.Cl  38.5
CO[C@@H](Cl)[C@H](F)C(=O)Cl>>Cl.O=C1CO[C@@H](Cl)[C@@H]1F  5.9
CO[C@@H](Cl)[C@H](F)C(=O)Cl>>CO/C(Cl)=C\C(=O)Cl.F  7.1
CO[C@@H](Cl)[C@H](F)C(=O)Cl>>COC(Cl)/C(F)=C(\O)Cl  17.2
CO[C@@H](Cl)[C@H](F)C(=O)Cl>>CCl.O=CC(F)C(=O)Cl  10.6
CO[C@@H](Cl)[C@H](F)C(=O)Cl>>C.O=C(Cl)C(F)C(=O)Cl  -0.3
CC1(C)S[C@@H](O)[C@]1(Cl)Br>>CC(C)(S)C(Cl)(Br)C=O  1.7
CC1(C)S[C@@H](O)[C@]1(Cl)Br>>CC(C)(SC=O)C(Cl)Br  -6.5
C/[NH+]=C/C(=O)[S-]>>C/N=C/C(=O)S  -11.2
CCC/N=C(/C)Cl>>C=C=NCCC.Cl  31.7
CCC/N=C(/C)Cl>>CC1=NCCC1.Cl  2.7
CCC/N=C(/C)Cl>>C=C.C=NC(C)Cl  34.0
CCC/N=C(/C)Cl>>C=C(Cl)NCCC  10.4
CCC/N=C(/C)Cl>>CC#N.CCCCl  4.7
CCC/N=C(/C)Cl>>C/C=N/CCCCl  5.7
C=C1[C@@H](C)C[C@H](CC)[C@H]1F>>C=C1C=C(CC)CC1C.F  5.4
C=C1[C@@H](C)C[C@H](CC)[C@H]1F>>C[C@H]1C[C@@H]2CCC[C@@H]1[C@@H]2F  69.5